Calculated start, saddle point and product (gas phase, electronic energies; machine-learned potential, ±0.6 kcal/mol)

C=NN(C)C(=C)CO → C#N.C/N=C(/C)CO (loss of hydrogen cyanide)

Start (Å)
C 1.3 -1.4 1.3
N 1.6 -0.7 0.2
N 0.8 0.4 -0.1
C 1.0 0.7 -1.6
C -0.5 0.5 0.4
C -0.7 1.2 1.5
C -1.6 -0.1 -0.5
O -1.4 -1.5 -0.6
H 0.5 -1.1 2.0
H 1.9 -2.2 1.5
H 0.6 -0.1 -2.2
H 0.6 1.7 -1.8
H 2.1 0.7 -1.8
H -1.7 1.3 1.9
H 0.1 1.7 2.0
H -2.5 0.1 0.1
H -1.6 0.4 -1.4
H -0.5 -1.7 -0.8

Saddle point (Å), 32.3 kcal/mol above the start
C 1.3 -1.3 1.3
N 1.7 -1.0 0.2
N 0.8 0.8 -0.2
C 1.0 0.8 -1.7
C -0.4 0.6 0.3
C -0.5 0.7 1.7
C -1.6 0.0 -0.5
O -1.4 -1.4 -0.7
H 0.4 -0.6 1.8
H 1.6 -2.1 1.9
H 0.4 0.0 -2.2
H 0.7 1.8 -2.1
H 2.0 0.6 -1.8
H -1.4 0.4 2.2
H 0.2 1.2 2.2
H -2.5 0.2 0.0
H -1.7 0.5 -1.5
H -0.5 -1.5 -0.9

Product (Å), -25.5 kcal/mol from the start
C 1.8 -1.9 0.1
N 1.0 -2.5 -0.4
N 0.8 1.0 0.1
C 1.2 1.2 -1.2
C -0.4 0.5 0.4
C -0.7 0.4 1.9
C -1.4 0.0 -0.6
O -1.8 -1.3 -0.3
H -1.0 -0.7 2.1
H 2.5 -1.3 0.7
H 0.8 0.5 -2.0
H 0.9 2.2 -1.6
H 2.3 1.2 -1.3
H -1.6 1.0 2.1
H 0.1 0.7 2.5
H -2.3 0.6 -0.4
H -1.1 0.1 -1.6
H -1.0 -1.9 -0.5

Changing bonds at start, saddle and product (Å; atoms numbered as listed): C1–H9 1.09, 1.23, 3.65; N2–N3 1.38, 2.08, 3.59; C6–H9 2.62, 1.55, 1.09


C=CNC(C=C)CC(C)=O → CC(=O)C/C=C\CCC=N ([3,3] sigmatropic shift)

Start (Å)
C -2.2 -1.3 2.8
C -1.3 -0.9 1.8
N -1.5 -1.1 0.4
C -0.8 -0.2 -0.5
C -1.1 1.2 -0.2
C -0.2 2.2 0.0
C 0.7 -0.6 -0.5
C 1.4 -0.0 -1.8
C 2.9 0.2 -1.7
O 0.8 0.2 -2.8
H -3.1 -1.7 2.5
H -1.9 -1.1 3.8
H -0.3 -0.5 2.1
H -2.4 -1.3 0.2
H -1.2 -0.5 -1.5
H -2.2 1.4 -0.1
H 0.8 2.0 0.0
H -0.6 3.2 0.3
H 0.8 -1.6 -0.5
H 1.2 -0.2 0.4
H 3.3 0.4 -2.6
H 3.3 -0.6 -1.2
H 3.0 1.1 -1.0

Saddle point (Å), 33.4 kcal/mol above the start
C -1.4 -0.2 2.4
C -1.0 -1.3 1.6
N -1.5 -1.6 0.4
C -0.8 -0.3 -0.7
C -1.2 0.8 -0.1
C -0.7 1.3 1.1
C 0.7 -0.7 -0.8
C 1.4 -0.1 -2.0
C 2.6 0.7 -1.8
O 0.9 -0.3 -3.1
H -2.5 0.1 2.3
H -1.0 0.0 3.3
H 0.0 -1.7 1.9
H -2.4 -1.3 0.4
H -1.3 -0.6 -1.7
H -2.2 1.2 -0.4
H 0.3 1.1 1.3
H -1.2 2.1 1.6
H 0.8 -1.8 -0.9
H 1.2 -0.4 0.1
H 3.0 1.1 -2.7
H 3.3 0.2 -1.2
H 2.3 1.6 -1.1

Product (Å), -8.0 kcal/mol from the start
C -1.4 -0.1 2.2
C -0.9 -1.4 1.9
N -1.5 -2.4 1.3
C -0.7 0.2 -1.1
C -1.3 0.9 -0.1
C -0.8 1.0 1.3
C 0.6 -0.5 -1.1
C 1.4 -0.0 -2.2
C 2.6 0.8 -1.8
O 1.2 -0.3 -3.4
H -2.5 -0.0 2.1
H -1.1 0.2 3.3
H 0.2 -1.6 2.2
H -2.4 -2.1 1.1
H -1.3 0.2 -2.1
H -2.2 1.4 -0.3
H 0.3 0.9 1.3
H -1.0 2.0 1.7
H 0.3 -1.6 -1.3
H 1.1 -0.5 -0.1
H 3.1 1.2 -2.7
H 3.3 0.2 -1.2
H 2.3 1.6 -1.2

Bond lengths, start to saddle to product (Å; atoms in order): N3–C4 1.47, 1.87, 3.67; C1–C6 4.81, 2.05, 1.54


C=C(Br)SC → Br.C#CSC (loss of hydrogen bromide)

Start (Å)
C -0.3 1.7 1.1
C 0.1 0.5 0.8
Br -0.3 -1.0 2.0
S 1.1 0.1 -0.6
C 0.2 -1.2 -1.4
H -0.8 1.9 2.0
H -0.1 2.5 0.4
H 0.7 -1.5 -2.3
H -0.8 -0.9 -1.7
H 0.1 -2.1 -0.7

Saddle point (Å), 51.0 kcal/mol above the start
C 0.1 1.4 1.4
C -0.5 0.4 1.0
Br 0.7 1.8 -1.6
S -1.3 -0.8 0.2
C -0.1 -1.5 -0.9
H 0.3 2.1 0.6
H 0.6 1.4 2.4
H 0.3 -0.7 -1.5
H 0.7 -1.9 -0.2
H -0.6 -2.3 -1.4

Product (Å), +28.4 kcal/mol from the start
C 0.1 1.0 1.9
C -0.5 0.3 1.2
Br 0.8 2.3 -1.7
S -1.4 -0.8 0.2
C -0.1 -1.5 -0.8
H 0.4 1.9 -0.4
H 0.6 1.7 2.5
H 0.3 -0.8 -1.4
H 0.6 -2.0 -0.1
H -0.6 -2.3 -1.4

Bond lengths, start to saddle to product (Å; atoms in order): C1–H6 1.08, 1.13, 2.40; C2–Br3 1.91, 3.19, 3.75; Br3–H6 2.92, 2.26, 1.42